Lowest calculated barriers found (gas phase, electronic energies; products apart)

product, barrier, reaction energy (kJ/mol)

# CC/C(OCN)=C(\S)C(O)P
C=N.CCC(=O)[C@H](S)[C@@H](O)P	156 ± 3	22 ± 3
C=N.CC/C(O)=C(\S)C(O)P	182 ± 3	56 ± 3
CC/C(=[O+]\CN)[C@H]([S-])[C@H](O)P	186 ± 3	142 ± 3  ([1,2] hydrogen shift)
CC/C(OCN)=C(\S)C=P.O	201 ± 3	25 ± 3  (loss of water)
C.C=C(OCN)C(=S)C(O)P	295 ± 3	61 ± 3  (loss of methane)
CC=C=C(S)C(O)P.NCO	358 ± 3	126 ± 3

# C=C(S)C(=O)CCS
C=C1SC1(O)CCS	145 ± 2	75 ± 2
C=C(O)C(=C)S.C=S	191 ± 2	166 ± 2
O=C1CCSCC1S	211 ± 2	-64 ± 2
CC1(S)SCCC1=O	227 ± 9	-72 ± 2
CC(=S)C(=O)CCS	256 ± 2	-3 ± 2  ([1,3] hydrogen shift)
C=CS.O=C1CCS1	313 ± 2	64 ± 2
C=C(S)C(C)=O.C=S	380 ± 2	111 ± 2

# C=C(/C=N/C(=O)OC)OC
C=C(OC)C(N=C=O)OC	221 ± 3	14 ± 3  ([1,3] shift of a group)
C=C(C#N)OC.CO[C]O	380 ± 3	230 ± 3

# C[C@]12B[C@H]1O2
B=C(C)C=O	82 ± 2	-85 ± 2
B=CC(C)=O	82 ± 2	-108 ± 1